Reactions found by calculation (gas phase, no zero-point energy; reactants and products apart; closed-shell steps only)

reactant: C1C[CH:1]=[CH:2]C1.[ClH:3]
product: C1C[CH:1]([Cl:3])[CH2:2]C1
bonds: broken Cl3-H4; formed C1-Cl3, C2-H4
barrier: 34 ± 1 kcal/mol
reaction energy: -19 ± 1 kcal/mol

reactant: C1=[CH:1]CCC1.[ClH:2]
product: C1=[C:1]([Cl:2])CCC1.[H:3][H:4]
bonds: broken C1-H3, Cl2-H4; formed C1-Cl2, H3-H4
barrier: 94 ± 1 kcal/mol
reaction energy: 16 ± 1 kcal/mol

---

reactant: C[SH:3].C[Si](C)(C)C1CC[CH:1]=[CH:2]1
product: C[Si](C)(C)[C@@H]1CC[CH2:1][C@@H:2]1[S:3]C
bonds: broken S3-H4; formed C1-H4, C2-S3
barrier: 42 ± 1 kcal/mol
reaction energy: -21 ± 1 kcal/mol

---

reactant: CC1(C)[SiH2]OCC1([CH:2]=[CH2:1])[SH:3]
product: CC1(C)[SiH2]OC[C@]12[C@@H:2]([CH3:1])[S:3]2
bonds: broken S3-H4; formed C1-H4, C2-S3
barrier: 54 ± 1 kcal/mol
reaction energy: -8 ± 1 kcal/mol

reactant: CC1(C)[SiH2]OCC1([CH:2]=[CH2:1])[SH:3]
product: CC1(C)[SiH2]OCC12[CH2:2][CH2:1][S:3]2
bonds: broken S3-H4; formed C1-S3, C2-H4
barrier: 62 ± 2 kcal/mol
reaction energy: -6 ± 1 kcal/mol

reactant: C=C[C:1]1([SH:2])CO[SiH2][C:3]1(C)C
product: C=C[C:1](CO[SiH2][CH:3](C)C)=[S:2]
bonds: broken C1-C3, S2-H4; formed C3-H4
barrier: 68 ± 1 kcal/mol
reaction energy: 10 ± 1 kcal/mol

reactant: C[C:4]1(C)[C:2](S)(C=[CH2:1])CO[SiH2:3]1
product: C[C:4](C)=[SiH:3]OC/[C:2](S)=C\[CH3:1]
bonds: broken C2-C4, Si3-H5; formed C1-H5
barrier: 70 ± 1 kcal/mol
reaction energy: 34 ± 1 kcal/mol

reactant: C=CC1(S)C(C)(C)[SiH2:3][O:2][CH2:1]1
product: C=CC(S)(C(C)(C)[SiH3:3])[CH:1]=[O:2]
bonds: broken C1-H4, O2-Si3; formed Si3-H4
barrier: 82 ± 1 kcal/mol
reaction energy: 37 ± 1 kcal/mol

---

reactant: C[N:3](C)[CH3:4].OC1CC[CH:1]=[CH:2]1
product: C[N:3](C)[C@@H:2]1[C@H](O)CC[C@@H:1]1[CH3:4]
bonds: broken N3-C4; formed C1-C4, C2-N3
barrier: 81 ± 1 kcal/mol
reaction energy: -21 ± 1 kcal/mol

---

reactant: NC(=O)C([CH2:3][CH2:2][NH2:1])=[O:4]
product: NC(=O)C(=[CH2:3])[OH:4].[NH:1]=[CH2:2]
bonds: broken N1-H5, C2-C3; formed O4-H5
barrier: 42 ± 1 kcal/mol
reaction energy: 30 ± 1 kcal/mol

reactant: N[C:2](C(=O)CC[NH2:1])=[O:3]
product: N[C:2]1([OH:3])C(=O)CC[NH:1]1
bonds: broken N1-H4; formed N1-C2, O3-H4
barrier: 45 ± 1 kcal/mol
reaction energy: 10 ± 1 kcal/mol

reactant: NCCC(=O)C([NH2:1])=[O:2]
product: NCCC(=O)C(=[NH:1])[OH:2]
bonds: broken N1-H3; formed O2-H3
barrier: 50 ± 1 kcal/mol
reaction energy: 13 ± 1 kcal/mol

reactant: NCC[C:1](C([NH2:3])=[O:4])=[O:2]
product: NCC[C:1]1([OH:2])C(=[NH:3])[O:4]1
bonds: broken N3-H5; formed C1-O4, O2-H5
barrier: 51 ± 1 kcal/mol
reaction energy: 39 ± 1 kcal/mol

reactant: NCC[C:1](C(=O)[NH2:3])=[O:2]
product: NCC[C:1]1([OH:2])C(=O)[NH:3]1
bonds: broken N3-H4; formed C1-N3, O2-H4
barrier: 55 ± 1 kcal/mol
reaction energy: 42 ± 1 kcal/mol

---

reactant: CC#CC#C[C@@H:1]1[CH2:2][C@@H:3]1Cl
product: CC#CC#C/[CH:1]=[C:3](\Cl)[CH3:2]
bonds: broken C1-C2, C3-H4; formed C2-H4
barrier: 62 ± 2 kcal/mol
reaction energy: -15 ± 1 kcal/mol

reactant: C[C:1]#CC#C[C@@H:2]1C[C@@H:3]1Cl
product: C[C:1]1=C=C=C=[CH:2]C[CH:3]1Cl
bonds: broken C2-C3; formed C1-C3
barrier: 80 ± 2 kcal/mol
reaction energy: 40 ± 1 kcal/mol

reactant: C[C:1]#CC#C[C@H:2]1[C@@H](Cl)[CH2:3]1
product: C[C:1]1=C=C=C=[CH:2]C(Cl)[CH2:3]1
bonds: broken C2-C3; formed C1-C3
barrier: 82 ± 2 kcal/mol
reaction energy: 39 ± 1 kcal/mol

reactant: CC#CC#C[C@@H]1[CH2:1][C@@H:2]1[Cl:3]
product: CC#CC#CC1[CH:1]=[CH:2]1.[ClH:3]
bonds: broken C1-H4, C2-Cl3; formed Cl3-H4
barrier: 83 ± 1 kcal/mol
reaction energy: 41 ± 1 kcal/mol

reactant: CC#C[C:1]#C[C@@H:2]1[CH2:3][C@@H:4]1Cl
product: CC#C[CH:1]=C=[CH:2]/[CH:3]=[CH:4]\Cl
bonds: broken C2-C4, C3-H5; formed C1-H5
barrier: 91 ± 2 kcal/mol
reaction energy: -7 ± 1 kcal/mol

---

reactant: CC(C)=C=[C:1](C=[O:2])[CH:3]=O
product: CC(C)=C=[C:1]=C[OH:2].[O+]#[C-:3]
bonds: broken C1-C3, C3-H4; formed O2-H4
barrier: 51 ± 1 kcal/mol
reaction energy: 20 ± 1 kcal/mol

reactant: CC([CH3:1])=[C:2]=C(C=O)C=[O:3]
product: CC1=[C:2](/C(C=O)=C\[OH:3])[CH2:1]1
bonds: broken C1-H4; formed C1-C2, O3-H4
barrier: 52 ± 1 kcal/mol
reaction energy: 17 ± 1 kcal/mol

reactant: CC([CH3:1])=[C:2]=C(C=O)C=O
product: CC(=[CH2:1])[CH:2]=C(C=O)C=O
bonds: broken C1-H3; formed C2-H3
barrier: 62 ± 1 kcal/mol
reaction energy: -9 ± 1 kcal/mol

reactant: C[C:1](=C=C(C=O)C=[O:3])[CH3:2]
product: C[C:1]#C/C(C=O)=C\[O:3][CH3:2]
bonds: broken C1-C2; formed C2-O3
barrier: 82 ± 1 kcal/mol
reaction energy: 17 ± 1 kcal/mol

---

reactant: [N+](#[CH:3])[O-:4].c1coc(C2CC[CH:1]=[CH:2]2)c1
product: c1coc([C@@H]2CC[C@@H:1]3[C@H:2]2[CH:3]=N[O:4]3)c1
bonds: formed C1-O4, C2-C3
barrier: 14 ± 1 kcal/mol
reaction energy: -48 ± 1 kcal/mol

reactant: C1=[CH:1]C(c2ccco2)CC1.[N+](#[CH:2])[O-:3]
product: C1=[C:1]([O:3]N=[CH2:2])C(c2ccco2)CC1
bonds: broken C1-H4; formed C1-O3, H4-C2
barrier: 45 ± 1 kcal/mol
reaction energy: -26 ± 1 kcal/mol

reactant: C1=C[CH2:1]CC1c1ccco1.[N+](#[CH:2])[O-:3]
product: C1=C[C@@H:1](/[CH:2]=N\[OH:3])C[C@H]1c1ccco1
bonds: broken C1-H4; formed C1-C2, H4-O3
barrier: 49 ± 1 kcal/mol
reaction energy: -34 ± 1 kcal/mol

---

reactant: Cl/C(N=[CH2:1])=C1\C[NH:2]1
product: Cl/C(=N/[CH3:1])C1=[N:2]C1
bonds: broken N2-H3; formed C1-H3
barrier: 34 ± 1 kcal/mol
reaction energy: -3 ± 1 kcal/mol

reactant: Cl/C(N=[CH2:1])=C1\[CH2:2][NH:3]1
product: ClC1=N[CH2:1][NH:3]C1=[CH2:2]
bonds: broken C2-N3; formed C1-N3
barrier: 36 ± 1 kcal/mol
reaction energy: -45 ± 1 kcal/mol

reactant: Cl/C(N=[CH2:1])=[C:2]1\CN1
product: ClC1=N[CH2:1][C:2]12CN2
bonds: formed C1-C2
barrier: 40 ± 1 kcal/mol
reaction energy: -7 ± 1 kcal/mol

---

reactant: CC([O:2][O:1]C=[NH:3])=[O:4]
product: CC(=[O:2])[O:4][NH:3]C=[O:1]
bonds: broken O1-O2; formed N3-O4
barrier: 30 ± 2 kcal/mol
reaction energy: -33 ± 1 kcal/mol

reactant: CC(=O)[O:3][O:2][CH:1]=[NH:4]
product: CC(=O)[OH+:3][O-:2].[CH:1]#[N:4]
bonds: broken C1-O2, N4-H5; formed O3-H5
barrier: 57 ± 1 kcal/mol
reaction energy: 70 ± 1 kcal/mol

---

reactant: CCC(C)/C(N)=[C:1](/[NH2:2])[F:3]
product: CCC(C)C(N)=[C:1]=[NH:2].[FH:3]
bonds: broken C1-F3, N2-H4; formed F3-H4
barrier: 59 ± 1 kcal/mol
reaction energy: 25 ± 1 kcal/mol

reactant: CC[CH:1](C)/C(=C(/N)F)[NH2:2]
product: CC/[C:1](C)=C(/[C-](N)F)[NH3+:2]
bonds: broken C1-H3; formed N2-H3
barrier: 80 ± 1 kcal/mol
reaction energy: 64 ± 1 kcal/mol

reactant: CC(C[CH3:1])/C([NH2:2])=[C:3](/N)F
product: C[C@H]1C[CH2:1][C@:3](N)(F)[C-]1[NH3+:2]
bonds: broken C1-H4; formed C1-C3, N2-H4
barrier: 83 ± 1 kcal/mol
reaction energy: 36 ± 1 kcal/mol

---

reactant: CC(=[O:3])[OH:4].CN(C)C1CC[CH:1]=[CH:2]1
product: CC([O:3][C@H:1]1CC[C@@H](N(C)C)[CH2:2]1)=[O:4]
bonds: broken O4-H5; formed C1-O3, C2-H5
barrier: 32 ± 1 kcal/mol
reaction energy: -16 ± 1 kcal/mol